Calculated relative energies of isomers, kcal/mol (gas phase, no zero-point energy; best shapes found; machine-learned potential)

| isomer | energy |
|---|---|
| C=CC[C@@H]1CC=C[C@H]1C | 0.0 |
| C=CC[C@@H]1C=CC[C@@H]1C | 1.2 ± 0.4 |
| C=C/C=C(\C)[C@@H]1C[C@@H]1C | 16.7 ± 0.4 |
| C=CC/C=C(/C)CC=C | 17.3 ± 0.4 |
| C=CC/C=C(/C)C1CC1 | 22.8 ± 0.4 |

| isomer | energy |
|---|---|
| C=C1BOC1CCl | 0.0 |
| BC(=C)C(=O)CCl | 24.6 ± 0.5 |
| BC(=C)/C(O)=C\Cl | 37.1 ± 0.5 |
| BC1=C(CCl)OC1 | 41.0 ± 0.5 |

| isomer | energy |
|---|---|
| C/C(=C/C(C)=C/O)C(C)Br | 0.0 |
| C=C(C/C(C)=C/O)C(C)Br | 2.4 ± 0.7 |
| CC(Br)=C1CC(C)(CO)C1 | 8.7 ± 0.7 |
| C[C@@H](Br)[C@]12C[C@@H](O)[C@@]1(C)C2 | 11.6 ± 0.7 |

| isomer | energy |
|---|---|
| C=C(C)CC(C)=O | 0.0 |
| CC1=CC(C)OC1 | 5.2 ± 0.3 |
| C=C(C)/C=C(/C)O | 6.4 ± 0.3 |
| C=C1COC(C)C1 | 7.9 ± 0.3 |
| C=C(C)/C=C(\C)O | 9.5 ± 0.3 |
| C=C(C)CC(=C)O | 10.7 ± 0.3 |
| CC1=CC(C)(O)C1 | 18.3 ± 0.3 |
| C=C1CC(C)(O)C1 | 18.6 ± 0.3 |